Computed reactions and their energies (gas phase, electronic energies; reactants and products apart; machine-learned potential)

reaction, reaction energy (kcal/mol)
C=CC[C@H](CC)[C@@H](N)F>>C=CCC(C=N)CC.F  +15.8 ± 0.6
C=CC[C@H](CC)[C@@H](N)F>>CC[C@H]1C[C@H](C)N[C@H]1F  -14.9 ± 0.6
C=CC[C@H](CC)[C@@H](N)F>>CC[C@H]1CCCN[C@H]1F  -11.4 ± 0.6
C=CC[C@H](CC)[C@@H](N)F>>C[C@@H]1CC[C@H]([C@@H](N)F)C1  -17.9 ± 0.6
C=CC[C@H](CC)[C@@H](N)F>>C/C=C/C(N)F.C=CC  +21.9 ± 0.6
C=CC[C@H](CC)[C@@H](N)F>>C=CC/C(=C\F)CC.N  +22.3 ± 0.6
C=CC[C@H](CC)[C@@H](N)F>>CC[C@H]1CCC[C@]1(N)F  -20.4 ± 0.6
C=CC[C@H](CC)[C@@H](N)F>>C=CCCCC.N=CF  +20.4 ± 0.6
CC(Cl)N(C)C>>C=CN(C)C.Cl  +21.2 ± 0.4
CC(Cl)N(C)C>>C/C=N/C.CCl  +17.8 ± 0.4
CC(Cl)N(C)C>>CC(C)N(C)Cl  +23.1 ± 0.4
C=COC.ClCCc1ccncc1>>CO[C@H]1C[C@H]2C=C(CCCl)[C@@H]1C=N2  -4.2 ± 0.9
C=COC.ClCCc1ccncc1>>CO[C@H]1C[C@H]2C=N[C@@H]1C=C2CCCl  -2.4 ± 0.9
C=COC.ClCCc1ccncc1>>COC1CN2C=CC1(CCCl)C=C2  +22.5 ± 0.9
C=COC.ClCCc1ccncc1>>COCCC1C=NC=C/C1=C\CCl  +9.5 ± 0.9
N=CC(=N)C=S.NC1=CNOC1>>N=CC(=N)CSC1(N)C=NOC1  -38.8 ± 0.8
N=CC(=N)C=S.NC1=CNOC1>>N=C(C=S)[C@H](N)[C@]1(N)C=NOC1  -37.2 ± 0.8
N=CC(=N)C=S.NC1=CNOC1>>N[C@]12CON[C@H]1NC=C(C=S)N2  -54.3 ± 0.9
N=CC(=N)C=S.NC1=CNOC1>>N=CC(=N)CSC1NOC=C1N  -29.5 ± 0.8